Easiest reactions found, calculated (electronic energies, gas phase; products apart; closed-shell steps only; from a machine-learned potential)

reaction, reaction energy, barrier (kJ/mol)
CC[Si@@H](C)O[C@](C)(O)C=C=O -> CC(=O)C=C=O.CC[SiH](C)O | 13 ± 3 | 134 ± 3
CC[Si@@H](C)O[C@](C)(O)C=C=O -> CC[Si](C)([O-])[OH+]/C(C)=C\C=O | 41 ± 3 | 167 ± 3
CC[Si@@H](C)O[C@](C)(O)C=C=O -> CC[SiH](C)OC(C)=C=C=O.O | 111 ± 3 | 273 ± 3
CC[Si@@H](C)O[C@](C)(O)C=C=O -> C[C@H]1[C@@H](C=O)[C@@](C)(O)O[Si@@H]1C | -58 ± 3 | 294 ± 3
CC[Si@@H](C)O[C@](C)(O)C=C=O -> C.CC[SiH](C)OC(=O)C=C=O | -33 ± 3 | 339 ± 3
CC[Si@@H](C)O[C@](C)(O)C=C=O -> C.CC[SiH](C)OC(O)=C=C=O | 84 ± 3 | 429 ± 3
C=C(O)/C(O)=C/SC -> CSC1CC(O)=C1O | 48 ± 2 | 175 ± 2
C=C(O)/C(O)=C/SC -> CS/C=C(\O)C(C)=O | -49 ± 2 | 242 ± 2
C=C(O)/C(O)=C/SC -> C.C=C(O)C(=O)C=S | 56 ± 2 | 256 ± 2
CSC(F)/C(O)=C1/CN1 -> CS/C=C(\O)C1=NC1.F | -3 ± 3 | 132 ± 3
CSC(F)/C(O)=C1/CN1 -> C=S.O/C(=C\F)C1CN1 | 65 ± 3 | 170 ± 3
CSC(F)/C(O)=C1/CN1 -> CN=C=C(O)C(F)SC | -37 ± 3 | 238 ± 3
CC1=CCCC(=O)C1 -> C[C@@]12CC[C@@H]1C(=O)C2 | 123 ± 1 | 324 ± 8
CC1=CCCC(=O)C1 -> C[C@@]12C=CC[C@]1(O)C2 | 108 ± 1 | 329 ± 1
CC1=CCCC(=O)C1 -> C=C/C=C(/C)CC=O | 103 ± 1 | 330 ± 2
CC1=CCCC(=O)C1 -> CC/C=C(/C)C=C=O | 101 ± 1 | 366 ± 1
COC(=C=C=C=O)OC -> COC1(OC)C2=C1C2=O | 126 ± 2 | 182 ± 2
C=CC(Br)CC(C)=S -> CC1(Br)CC=CCS1 | -71 ± 2 | 136 ± 2
C=CC(Br)CC(C)=S -> C=C1CC(Br)CCS1 | -74 ± 2 | 182 ± 2
C=CC(Br)CC(C)=S -> C[C@@]12C[C@@H](Br)[C@@H](C1)S2 | -50 ± 2 | 186 ± 9
C=CC(Br)CC(C)=S -> Br.C=C/C=C/C(C)=S | 50 ± 2 | 196 ± 2
C=CC(Br)CC(C)=S -> CC1CC(Br)=CCS1 | -67 ± 2 | 231 ± 2
C=CC(Br)CC(C)=S -> CC(=S)C[C@@H]1C[C@H]1Br | 34 ± 2 | 233 ± 9
C=CC(Br)CC(C)=S -> C=CCC(Br)C(C)=S | 6 ± 2 | 273 ± 2